Calculated reactions (gas phase, electronic energies; closed-shell steps only; ±0.8 kcal/mol)

Reactions of C=C[C@@H](F)C[C@H](C=C)N(C)C
* C[C@H]1CC=C(N(C)C)C[C@@H]1F, activation energy 48.4 kcal/mol

---

Reactions of C#C[C@@H](C=C)C[C@@H](C=C)N(C)C
* C=CC(CC1(C=C)C=C1)N(C)C, activation energy 73.5 kcal/mol